Easiest reactions found, calculated (gas phase, electronic energies; reactants and products apart; from a machine-learned potential)

reaction, barrier, reaction energy (kJ/mol)
Cl.O=C=CCC=O>>O=CCCC(=O)Cl  74 ± 2  -123 ± 2
Cl.O=C=CCC=O>>O=C=CCC(O)Cl  104 ± 2  -47 ± 2
CC(N)=C=O.Cl>>CC(N)C(=O)Cl  62 ± 2  -143 ± 2
CC(N)=C=O.Cl>>CC(=N)C=O.Cl  69 ± 2  -52 ± 2
CC(N)=C=O.Cl>>C/C(N)=C(\O)Cl  134 ± 2  -77 ± 2
CC(N)=C=O.Cl>>CC(Cl)=C=O.N  244 ± 9  0 ± 2
CC(S)=C=O.Cl>>CC(S)C(=O)Cl  79 ± 2  -115 ± 2
CC(S)=C=O.Cl>>C/C(S)=C(/O)Cl  155 ± 2  -44 ± 2
CC(=C=O)CC#N.Cl>>CC(CC#N)C(=O)Cl  76 ± 2  -124 ± 2
CC(=C=O)CC#N.Cl>>CC(Cl)CC#N.[C-]#[O+]  151 ± 3  -88 ± 2
CC(=C=O)CC#N.Cl>>C/C(CC#N)=C(/O)Cl  157 ± 2  -55 ± 2
CC(=C=O)CC#N.Cl>>CC1CC(Cl)=NC1=O  200 ± 3  -124 ± 2
CC(=C=O)CC#N.Cl>>CC1=C(O)N=C(Cl)C1  288 ± 2  -74 ± 2
COCC(C)=C=O.Cl>>COCC(C)C(=O)Cl  60 ± 2  -122 ± 2
COCC(C)=C=O.Cl>>COC/C(C)=C(\O)Cl  155 ± 2  -53 ± 2
COCC(C)=C=O.Cl>>COC/C(C)=C(/O)Cl  155 ± 2  -45 ± 2
COC(=O)C(C)=C=O.Cl>>COC(O)(Cl)C(C)=C=O  85 ± 3  52 ± 3
COC(=O)C(C)=C=O.Cl>>COC(=O)C(C)C(=O)Cl  97 ± 3  -89 ± 3
COC(=O)C(C)=C=O.Cl>>CC(=C=O)C(=O)Cl.CO  145 ± 3  61 ± 3
COC(=O)C(C)=C=O.Cl>>COC(=O)/C(C)=C(\O)Cl  171 ± 3  -45 ± 3
CC(=C=O)C(F)F.Cl>>CC(C(=O)Cl)C(F)F  90 ± 2  -116 ± 2
CC(=C=O)C(F)F.Cl>>C/C(=C(/O)Cl)C(F)F  163 ± 2  -46 ± 2
Cl.O=C=CCOc1ccccc1>>O=C(Cl)CCOc1ccccc1  97 ± 4  -121 ± 4
Cl.O=C=CCOc1ccccc1>>O=C=CCOC1=CC(Cl)CC=C1  176 ± 4  54 ± 4
Cl.O=C=CCOc1ccccc1>>O=C=CCOC1=CC=CC(Cl)C1  178 ± 4  57 ± 4